Computed activation energies (gas phase, electronic energies; relative to separate molecules; from a machine-learned potential, ±0.7 kcal/mol)

C[C@@H]1C[C@@:1](C)([Cl:2])/C1=C(/N)[OH:3]>>CC1C[C:1](C)=C1C(N)=[O:3].[ClH:2]
broken C1–Cl2, O3–H4; formed Cl2–H4
Ea = 8.9 kcal/mol

C[C@@H]1C[C@@](C)(Cl)/C1=[C:1](/[NH2:2])[OH:3]>>C[C@@H]1C[C@@](C)(Cl)C1=[C:1]=[O:3].[NH3:2]
broken C1–N2, O3–H4; formed N2–H4
Ea = 42.2 kcal/mol

C[C@@H]1C[C@@](C)(Cl)/[C:1]1=C(/N)[OH:2]>>C[C@@H]1C[C@@](C)(Cl)[C@@H:1]1C(N)=[O:2]
broken O2–H3; formed C1–H3
Ea = 48.3 kcal/mol

C[C@@H]1C[C@@](C)(Cl)/[C:1]1=C(\O)[NH2:2]>>C[C@@H]1C[C@@](C)(Cl)[C@H:1]1C(O)=[NH:2]
broken N2–H3; formed C1–H3
Ea = 61.7 kcal/mol

C[C@@H]1C[C@:1](Cl)([CH3:2])/C1=C(/N)[OH:3]>>CC1C[C:1](Cl)=C1C(N)=[O:3].[CH4:2]
broken C1–C2, O3–H4; formed C2–H4
Ea = 67.7 kcal/mol

C[C:3](C)=[N:4]C=N.NC(N)/[CH:2]=N/[CH3:1]>>C[C:3](C)([CH:2](N=[CH2:1])C(N)N)[NH:4]C=N
broken C1–H5; formed C2–C3, H5–N4
Ea = 38.0 kcal/mol

C/[N:1]=C1\CC=C1[SH:2]>>C/[NH+:1]=C1\CC=C1[S-:2]
broken S2–H3; formed N1–H3
Ea = 19.2 kcal/mol

C/N=[C:1]1/C(S)=C[CH2:2]1>>CN=[C:1]=C(S)C=[CH2:2]
broken C1–C2
Ea = 33.8 kcal/mol

SC1=[CH:2]C/C1=N\[CH3:1]>>SC1=C(N=[CH2:1])C[CH2:2]1
broken C1–H3; formed C2–H3
Ea = 81.6 kcal/mol

C/[N:1]=C1/C(S)=C[CH2:2]1>>C[NH:1]C1=[CH:2]C=C1S
broken C2–H3; formed N1–H3
Ea = 103.4 kcal/mol